Lowest calculated barriers found (gas phase, no zero-point energy; products apart)

**CC(=O)CN(N)C(C)N**
1. C=C(C)O.CC(N)N=N; Ea = 47.4 ± 0.7 kcal/mol   reaction energy +20.9 ± 0.6 kcal/mol
2. C=C(O)CN(N)C(C)N; Ea = 71.3 ± 0.6 kcal/mol   reaction energy +7.4 ± 0.6 kcal/mol  ([1,3] hydrogen shift)
3. C[C@H](N)N1C[C@](C)(O)N1; Ea = 81.4 ± 0.7 kcal/mol   reaction energy +9.3 ± 0.6 kcal/mol
**C/N=N/C(Br)[OH+][BH-]1C(=O)OC1O**
1. C/N=N/C(Br)O[BH-](C#[O+])C(O)O; Ea = 22.1 ± 0.9 kcal/mol   reaction energy -24.8 ± 0.8 kcal/mol
**N#C[C@H]1O[C@@H]1N=O**
1. N#CC1OC=NO1; Ea = 35.8 ± 2.1 kcal/mol   reaction energy -35.0 ± 0.5 kcal/mol  ([1,3] shift of a group)
2. N#CC([O-])C=[N+]=O; Ea = 40.9 ± 2.1 kcal/mol   reaction energy +37.6 ± 2.1 kcal/mol  (ring opening)
3. N#CC1O/C1=N/O; Ea = 63.6 ± 0.5 kcal/mol   reaction energy -3.8 ± 0.5 kcal/mol  ([1,3] hydrogen shift)